Calculated reactions, lowest barriers found (gas phase, electronic energies; products apart; from a machine-learned potential, ±0.7 kcal/mol)

Start: COC(O)(CCN)C(F)F
→ CO.NCCC(=O)C(F)F: ΔE 13.7 kcal/mol, Ea = 45.1 kcal/mol  (loss of methanol)
→ C=CC(O)(OC)C(F)F.N: ΔE 15.7 kcal/mol, Ea = 65.3 kcal/mol  (loss of ammonia)
→ COC(F)C(=O)CCN.F: ΔE 6.1 kcal/mol, Ea = 65.7 kcal/mol  (loss of hydrogen fluoride)
→ CO/C(=C\CN)C(F)F.O: ΔE 20.9 kcal/mol, Ea = 75.7 kcal/mol  (loss of water)
→ COC(CCN)=C(F)F.O: ΔE 27.9 kcal/mol, Ea = 78.3 kcal/mol  (loss of water)
→ CO.NCCC(O)=C(F)F: ΔE 26.3 kcal/mol, Ea = 81.3 kcal/mol  (loss of methanol)
→ CCN.COC(=O)C(F)F: ΔE 4.5 kcal/mol, Ea = 85.3 kcal/mol
→ C=N.COC(C)(O)C(F)F: ΔE 19.7 kcal/mol, Ea = 106.2 kcal/mol